Lowest calculated barriers found (electronic energies, gas phase; products apart, ions in contact; closed-shell steps only; ±0.5 kcal/mol)

From CC(Br)C#[N+]C(C)(C)C
* C.CC(C)=[N+]=C1CC1Br, ΔE = 40.3 kcal/mol, activation energy 101.2 kcal/mol

* * *

From N[C@H]1N[C@H]1OCP
* N=CC(N)OCP, ΔE = -14.7 kcal/mol, activation energy 37.6 kcal/mol
* N=C(CN)OCP, ΔE = -26.8 kcal/mol, activation energy 46.7 kcal/mol
* C=P.N[C@H]1N[C@H]1O, ΔE = 13.2 kcal/mol, activation energy 54.3 kcal/mol
* N.PCOC1C=N1, ΔE = 24.8 kcal/mol, activation energy 56.5 kcal/mol
* N[C]NCOCP, ΔE = 4.9 kcal/mol, activation energy 59.5 kcal/mol